Reactions found by calculation (electronic energies, gas phase; ±2 kJ/mol)

C#[C:2]CCC(=O)[C@H]([C@H]1CO1)[O-:1]>>[CH-]=[C:2]1CCC(=O)[C@H]([C@H]2CO2)[O:1]1
formed O1-C2
Ea = 88 kJ/mol; ΔE 64 kJ/mol

C#CCCC(=O)[C@@H]([O-:1])[C@H:2]1CO1>>C#CCCC(=O)C([OH:1])[C-:2]1CO1
broken C2-H3; formed O1-H3
Ea = 156 kJ/mol; ΔE 104 kJ/mol